Isomers, calculated energies in kcal/mol (gas phase, no zero-point energy; best shapes found; machine-learned potential, ±0.6 kcal/mol)

NC(N)(CO)CC(=O)F < NC1(N)COC(O)(F)C1 < NC(N)(/C=C(/O)F)CO
0.0, 0.9, 26.7